Computed barriers and reaction energies (gas phase, electronic energies; products apart)

CC(=O)N/C(=C/C=[CH2:2])C(F)=[O:1] → CC(=O)NC1=C(F)[O:1][CH2:2]C=C1 (ring closure (ring of 6)): formed O1-C2; reaction energy 0.70 ± 0.03 eV, activation energy 1.56 ± 0.03 eV

CC(=O)N/C(=C/C=[CH2:2])[C:1](=O)[F:3] → CC(=O)NC(/C=C\[CH2:2][F:3])=[C:1]=O ([1,5] shift of a group): broken C1-F3; formed C2-F3; reaction energy 1.29 ± 0.03 eV, activation energy 2.34 ± 0.03 eV

C=C/[CH:3]=C(\[C:2](F)=[O:1])[NH:4]C(C)=O → C=C[C@H:3]1/C(=[N:4]\C(C)=O)[C@:2]1(F)[OH:1] (rearrangement): broken N4-H5; formed O1-H5, C2-C3; reaction energy 2.51 ± 0.03 eV, activation energy 3.16 ± 0.03 eV

C=C/[CH:2]=[C:1](/NC(=O)[CH3:3])C(=O)F → C=C[C@@H:2]1[C@@H:1](C(=O)F)NC(=O)[CH2:3]1 (rearrangement): broken C3-H4; formed C1-H4, C2-C3; reaction energy -0.43 ± 0.03 eV, activation energy 3.21 ± 0.09 eV

CC(=O)N/C(C(F)=[O:1])=[CH:2]/[CH:3]=[CH2:4] → CC(=O)NC1=C(F)[O:1][C@H:3]2[C@@H:2]1[CH2:4]2 (rearrangement): formed O1-C3, C2-C4; reaction energy 1.35 ± 0.03 eV, activation energy 3.25 ± 0.03 eV

C=C/C=C(\C(=O)F)[NH:1][C:2](=O)[CH3:3] → C=C/C=C(\C(=O)F)[N:1]=[C:2]=O.[CH4:3] (loss of methane): broken N1-H4, C2-C3; formed C3-H4; reaction energy 0.66 ± 0.03 eV, activation energy 3.77 ± 0.03 eV